Lowest calculated barriers found (gas phase, no zero-point energy; relative to separate molecules; closed-shell steps only; ±0.8 kcal/mol)

Reactions of C=C(C)/C=N/Cl.N=C1CC1O

| product | barrier (kcal/mol) | reaction energy (kcal/mol) |
|---|---|---|
| C[C@@H](/C=N/Cl)CO[C@H]1CC1=N | 56.5 | -10.6 |